Computed activation energies (gas phase, no zero-point energy; relative to separate molecules)

C=C=C(CC)NCC
→ C=C[C-](CC)/[NH+]=C\C: activation energy 37.2 ± 0.6 kcal/mol
→ C=C.CC#CNCC: activation energy 61.2 ± 0.6 kcal/mol
→ CCC1=C(C)N1CC: activation energy 64.8 ± 0.6 kcal/mol
→ C=C.C=C=C(N)CC: activation energy 77.2 ± 0.6 kcal/mol

C/C=C(C)\C=C(/C)Cl
→ C=C/C(C)=C\C(C)Cl: activation energy 40.4 ± 0.6 kcal/mol
→ C=C(Cl)/C=C(/C)CC: activation energy 41.8 ± 0.6 kcal/mol
→ CC#C/C(C)=C\C.Cl: activation energy 65.7 ± 0.6 kcal/mol
→ C/C(Cl)=C\C1(C)CC1: activation energy 72.9 ± 0.6 kcal/mol
→ C[C@@H](Cl)/C=C1\C[C@@H]1C: activation energy 74.2 ± 2.1 kcal/mol
→ C/C=C(/C)[C@@H]1C[C@H]1Cl: activation energy 79.5 ± 2.1 kcal/mol
→ C.C=C(Cl)C=C=CC: activation energy 92.2 ± 0.6 kcal/mol

Cc1cccp1C
→ CC1(C)C=CC=P1: activation energy 38.3 ± 0.5 kcal/mol
→ CC1=PC(C)C=C1: activation energy 40.9 ± 0.5 kcal/mol
→ C=P1=C(C)C=CC1: activation energy 73.8 ± 2.1 kcal/mol
→ C=P1=CC=CC1C: activation energy 76.4 ± 2.1 kcal/mol
→ C=C1C=CCP1C: activation energy 80.8 ± 0.5 kcal/mol

C/C(C#N)=N\O.O=C=C1OC1=S
→ C/C(=N\O)C1=NC(=C=O)C(=O)S1: activation energy 14.3 ± 0.9 kcal/mol
→ C/C(=N\O)C1=NC(=O)C(=C=O)S1: activation energy 24.5 ± 0.8 kcal/mol
→ C/C(C#N)=N\O/C(O)=C1\OC1=S: activation energy 33.6 ± 0.9 kcal/mol